[R]CC(=O)F with acetic acid (addition): computed barriers for 12 substituents R (gas phase, electronic energies; relative to separate molecules; lowest routes found; from a machine-learned potential, ±3 kJ/mol)

R = dimethylphosphino: CC(=O)O.CP(C)CC(=O)F → CC(=O)OC(O)(F)CP(C)C

| R | barrier (kJ/mol) | reaction energy (kJ/mol) |
|---|---|---|
| cyanomethyl | 52 | -22 |
| methylsulfinyl | 60 | -27 |
| trifluoromethyl | 49 | -17 |
| dimethylphosphino | 64 | -12 |
| cyano | 42 | -31 |
| 2-hydroxyethyl | 53 | -14 |
| bromo | 44 | -26 |
| H | 51 | -17 |
| formyl | 45 | -21 |
| acetoxy | 54 | -15 |
| allyl | 54 | -16 |
| aminomethyl | 70 | -12 |